Calculated reactions, lowest barriers found (gas phase, electronic energies; reactants and products apart; closed-shell steps only; machine-learned potential)

**C=P.C[Si](C)(C)C=C=O**
* C[Si](C)(C)C1PCC1=O, barrier 21.5 ± 0.6 kcal/mol, energy change -32.0 ± 0.6 kcal/mol  ([2+2] cycloaddition)
* CPOC#C[Si](C)(C)C, barrier 28.1 ± 0.6 kcal/mol, energy change -6.7 ± 0.6 kcal/mol  (addition)
* C=PC(C=O)[Si](C)(C)C, barrier 34.0 ± 0.6 kcal/mol, energy change -21.4 ± 0.6 kcal/mol  (addition)
* CPC(=C=O)[Si](C)(C)C, barrier 36.8 ± 0.7 kcal/mol, energy change -35.4 ± 0.6 kcal/mol  (addition)
* C[Si](C)(C)/C=C1\CPO1, barrier 38.7 ± 0.6 kcal/mol, energy change -21.5 ± 0.6 kcal/mol  ([2+2] cycloaddition)
* C[Si](C)(C)C#COCP, barrier 39.0 ± 0.6 kcal/mol, energy change 15.2 ± 0.6 kcal/mol  (addition)
* C#COPC[Si](C)(C)C, barrier 46.5 ± 0.6 kcal/mol, energy change 4.8 ± 0.6 kcal/mol

---

**C#C/C=C/N(C)C.FB(F)F**
* CN(C)/C=C/C(F)=C/B(F)F, barrier 24.2 ± 0.8 kcal/mol, energy change -2.9 ± 0.8 kcal/mol

---

**Cn1[c-][n+](C)cc1CO**
* Cc1nc(CO)cn1C, barrier 60.4 ± 0.6 kcal/mol, energy change -34.7 ± 0.6 kcal/mol  ([1,2] shift of a group)
* CN1[C][N+](C)=C(C[O-])C1, barrier 65.7 ± 0.6 kcal/mol, energy change 58.6 ± 0.6 kcal/mol  ([1,4] hydrogen shift)
* CN1[C]N(C)C2(CO2)C1, barrier 66.1 ± 0.6 kcal/mol, energy change 26.4 ± 0.6 kcal/mol
* C=O.Cn1[c-][n+](C)cc1, barrier 79.6 ± 0.6 kcal/mol, energy change 21.1 ± 0.6 kcal/mol  (loss of formaldehyde)
* CN1[C][NH+](C)[C-]=C1CO, barrier 89.5 ± 0.6 kcal/mol, energy change 71.3 ± 0.6 kcal/mol  ([1,2] hydrogen shift)

---

**CN(C)/C=C/c1ccc(C#N)cc1.O=CO**
* CN(C)C(Cc1ccc(C#N)cc1)OC=O, barrier 15.0 ± 1.1 kcal/mol, energy change -11.5 ± 1.1 kcal/mol  (addition)

---

**CC(=O)O.O=C=CC=O**
* CC(=O)OC(=O)CC=O, barrier 12.5 ± 0.4 kcal/mol, energy change -18.2 ± 0.4 kcal/mol  (addition)
* CC(=O)OC(O)C=C=O, barrier 14.4 ± 0.4 kcal/mol, energy change -5.0 ± 0.4 kcal/mol  (addition)
* C=C(O)OC(=O)CC=O, barrier 45.5 ± 0.4 kcal/mol, energy change 2.4 ± 0.4 kcal/mol  (addition)

---

**C#[N+][O-].O=C=CCCl**
* ClC/C=C1/OC=NO1, barrier 18.7 ± 0.6 kcal/mol, energy change -38.6 ± 0.6 kcal/mol  ([3+2] cycloaddition)
* O=C1C=NOC1CCl, barrier 22.4 ± 0.6 kcal/mol, energy change -47.6 ± 0.6 kcal/mol  ([3+2] cycloaddition)
* C#N.O=CCCl.[C-]#[O+], barrier 59.9 ± 2.1 kcal/mol, energy change -56.2 ± 0.6 kcal/mol  (loss of carbon monoxide)

---

**OCCC1=C=CNN=C1**
* C=C1C=CNN=C1.C=O, barrier 13.1 ± 0.7 kcal/mol, energy change -11.5 ± 0.7 kcal/mol  (loss of formaldehyde)

---

**BC(C)(CC)N=C**
* [BH3-]C(C)C(C)=[N+]=C, barrier 17.9 ± 0.5 kcal/mol, energy change 10.8 ± 0.5 kcal/mol
* [BH3-]CC(CC)=[N+]=C, barrier 20.1 ± 0.5 kcal/mol, energy change 13.4 ± 0.5 kcal/mol
* CCC1(C)[BH-]2C[NH+]21, barrier 45.5 ± 0.5 kcal/mol, energy change -10.0 ± 0.5 kcal/mol
* BCCC(C)N=C, barrier 63.5 ± 0.5 kcal/mol, energy change -4.1 ± 0.5 kcal/mol